Computed reactions, easiest found (gas phase, electronic energies; products apart)

{"reactant": "O=CN/C(F)=N\\OCCO", "reactions_kcal_mol": [{"product": "O/C=N/C(F)=N\\OCCO", "reaction_energy": 7.0, "barrier": 43.8, "error": 0.7, "type": "[1,3] hydrogen shift"}, {"product": "C=CO.O=CNC(F)N=O", "reaction_energy": 28.3, "barrier": 62.1, "error": 0.7}, {"product": "F.O=CN=C=NOCCO", "reaction_energy": 33.3, "barrier": 68.4, "error": 0.7, "type": "loss of hydrogen fluoride"}, {"product": "C=CO.O=CN/C(F)=N\\O", "reaction_energy": 16.0, "barrier": 69.0, "error": 0.7}, {"product": "C=CO/N=C(/F)NC=O.O", "reaction_energy": 18.3, "barrier": 73.8, "error": 0.7, "type": "loss of water"}]}

---

{"reactant": "COCc1cc(C2CO2)n[nH]1", "reactions_kcal_mol": [{"product": "COCc1cc(CC=O)n[nH]1", "reaction_energy": -21.6, "barrier": 54.3, "error": 2.1}, {"product": "COC[C@H]1C=C([C@H]2CO2)N=N1", "reaction_energy": 28.5, "barrier": 56.3, "error": 0.8, "type": "[1,5] hydrogen shift"}, {"product": "COCc1cc(C(C)=O)n[nH]1", "reaction_energy": -31.1, "barrier": 64.4, "error": 2.2}, {"product": "COCC1=C/C(=C\\CO)N=N1", "reaction_energy": 12.0, "barrier": 100.4, "error": 0.8}]}

---

{"reactant": "FCc1cc(S)[nH]n1", "reactions_kcal_mol": [{"product": "FCc1cc(S)n[nH]1", "reaction_energy": 1.3, "barrier": 51.6, "error": 0.6, "type": "[1,5] hydrogen shift"}, {"product": "FCC1=CC(S)N=N1", "reaction_energy": 30.2, "barrier": 57.2, "error": 0.6, "type": "[1,5] hydrogen shift"}, {"product": "FCC1=NNC(=S)C1", "reaction_energy": 6.8, "barrier": 57.8, "error": 0.6}, {"product": "FCc1cc([SH2+])n[n-]1", "reaction_energy": 58.7, "barrier": 65.2, "error": 0.6, "type": "[1,3] hydrogen shift"}]}

---

{"reactant": "NC[C@H]1OCCC(=O)[C@@H]1Br", "reactions_kcal_mol": [{"product": "O[C@]12CCO[C@H](CN1)[C@H]2Br", "reaction_energy": 0.5, "barrier": 44.8, "error": 0.7}, {"product": "Br.NCC1=CC(=O)CCO1", "reaction_energy": 9.1, "barrier": 59.8, "error": 0.7, "type": "loss of hydrogen bromide"}, {"product": "N/C=C\\OCC/C(O)=C\\Br", "reaction_energy": 27.6, "barrier": 66.3, "error": 0.7}, {"product": "NC[C@H]1OCC=C(O)[C@@H]1Br", "reaction_energy": 8.2, "barrier": 69.9, "error": 0.7, "type": "[1,3] hydrogen shift"}, {"product": "N/C=C\\C(Br)C(=O)CCO", "reaction_energy": 5.4, "barrier": 72.8, "error": 0.7}, {"product": "NCC1OCCC(O)=C1Br", "reaction_energy": 6.7, "barrier": 73.0, "error": 0.7, "type": "[1,3] hydrogen shift"}]}